Lowest calculated barriers found (gas phase, no zero-point energy; products apart; machine-learned potential, ±3 kJ/mol)

# COC1=CCNC(=S)O1
→ COC1=CCN=C(S)O1: Ea = 151 kJ/mol, reaction energy 33 kJ/mol
→ C=CC(=O)OC.N=C=S: Ea = 164 kJ/mol, reaction energy -5 kJ/mol
→ COC(=O)/C=C\NC=S: Ea = 302 kJ/mol, reaction energy -84 kJ/mol